Calculated reaction energies (gas phase, no zero-point energy; reactants and products apart; machine-learned potential)

CC(=O)NC1=CC(=O)[CH:2]=[CH:1]C1=O.[N+](#[CH:3])[O-:4] → CC(=O)NC1=CC(=O)[C@@H:2]2[C@H:1](C1=O)[CH:3]=N[O:4]2 ([3+2] cycloaddition): formed C1-C3, C2-O4; reaction energy -148 ± 4 kJ/mol

CC(NC1=CC(=O)C=CC1=O)=[O:1].[O-][N+]#[CH:2] → C/C(=[NH+]/C1=CC(=O)C=CC1=O)[O:1]/[CH:2]=N\[O-] (addition): formed O1-C2; reaction energy 134 ± 5 kJ/mol

CC(C)C1=CC(=O)[CH:2]=[CH:1]C1=O.[N+](#[CH:3])[O-:4] → CC(C)C1=CC(=O)[C@@H:2]2[C@H:1](C1=O)[CH:3]=N[O:4]2 ([3+2] cycloaddition): formed C1-C3, C2-O4; reaction energy -151 ± 4 kJ/mol

CC(C)C1=CC(=O)C=CC1=[O:1].[O-][N+]#[CH:2] → CC(C)c1cc([O-])ccc1[O:1][CH:2]=[N+]=O (addition): formed O1-C2; reaction energy 54 ± 9 kJ/mol

O=C1C=CC(=O)[C:2](O)=[CH:1]1.[N+](#[CH:3])[O-:4] → O=C1C=CC(=O)[C@@:2]2(O)[C@@H:1]1[CH:3]=N[O:4]2 ([3+2] cycloaddition): formed C1-C3, C2-O4; reaction energy -153 ± 4 kJ/mol

O=C1C(O)=CC(=O)[CH:2]=[CH:1]1.[N+](#[CH:3])[O-:4] → O=C1C(O)=CC(=O)[C@@H:2]2[C@H:1]1[CH:3]=N[O:4]2 ([3+2] cycloaddition): formed C1-C3, C2-O4; reaction energy -149 ± 4 kJ/mol

O=C1C=C[C:2](=[O:1])C(O)=C1.[N+](#[CH:3])[O-:4] → O=C1C=C[C:2]2(C(O)=C1)[O:1][CH:3]=N[O:4]2 ([3+2] cycloaddition): formed O1-C3, C2-O4; reaction energy -104 ± 4 kJ/mol

O=C1C=C[C:1](=[O:2])C=C1O.[N+](#[CH:3])[O-:4] → O=C1C=C[C:1]2(C=C1O)[O:2][CH:3]=N[O:4]2 ([3+2] cycloaddition): formed C1-O4, O2-C3; reaction energy -112 ± 4 kJ/mol

O=C1C=CC(=O)[CH:1]=C1[OH:2].[O-][N+:4]#[CH:3] → O=C1C=CC(=O)[CH:1]([N+:4]([O-])=[CH2:3])C1=[O:2] (addition): broken O2-H5; formed C1-N4, H5-C3; reaction energy -22 ± 4 kJ/mol

O=C1C=CC(=O)[C:2](CCO)=[CH:1]1.[N+](#[CH:3])[O-:4] → O=C1C=CC(=O)[C@:2]2(CCO)[C@H:1]1[CH:3]=N[O:4]2 ([3+2] cycloaddition): formed C1-C3, C2-O4; reaction energy -149 ± 4 kJ/mol

O=C1C(CCO)=CC(=O)[CH:2]=[CH:1]1.[N+](#[CH:3])[O-:4] → O=C1C(CCO)=CC(=O)[C@@H:2]2[C@H:1]1[O:4]N=[CH:3]2 ([3+2] cycloaddition): formed C1-O4, C2-C3; reaction energy -147 ± 4 kJ/mol

O=C1C(CCO)=CC(=O)[CH:2]=[CH:1]1.[N+](#[CH:3])[O-:4] → O=C1C(CCO)=CC(=O)[C@H:2]2[C@@H:1]1[CH:3]=N[O:4]2 ([3+2] cycloaddition): formed C1-C3, C2-O4; reaction energy -150 ± 4 kJ/mol

O=C1C=CC(=O)[C:2](CCO)=[CH:1]1.[N+](#[CH:3])[O-:4] → O=C1C=CC(=O)[C@:2]2(CCO)[C@H:1]1[O:4]N=[CH:3]2 ([3+2] cycloaddition): formed C1-O4, C2-C3; reaction energy -134 ± 4 kJ/mol

C#[N+:3][O-:4].O=C1C(CCO)=CC(=O)[CH:2]=[CH:1]1 → C#[N:3].O=C1C(CCO)=CC(=O)[C@@H:2]2[C@H:1]1[O:4]2 (exchange): broken N3-O4; formed C1-O4, C2-O4; reaction energy -127 ± 4 kJ/mol

O=C1C=CC(=O)C(C[CH2:1]O)=C1.[N+](#[CH:2])[O-:3] → O=C1C=CC(=O)C(C[CH:1](O)/[CH:2]=N\[OH:3])=C1 (addition): broken C1-H4; formed C1-C2, H4-O3; reaction energy -138 ± 4 kJ/mol

C=C(C)C1=CC(=O)[CH:2]=[CH:1]C1=O.[N+](#[CH:3])[O-:4] → C=C(C)C1=CC(=O)[C@H:2]2[C@@H:1](C1=O)[O:4]N=[CH:3]2 ([3+2] cycloaddition): formed C1-O4, C2-C3; reaction energy -158 ± 4 kJ/mol

C=C(C)C1=CC(=O)C=CC1=O.[N+](#[CH:1])[O-:2] → C=C(C)C1=CC(=O)C=CC1=O.[N+](#[C-:1])[OH:2] (hydrogen shift, carried by another molecule): broken C1-H3; formed O2-H3; reaction energy 61 ± 4 kJ/mol

CS(=O)(=O)C1=C[C:1](=[O:2])C=CC1=O.[N+](#[CH:3])[O-:4] → CS(=O)(=O)C1=C[C:1]2(C=CC1=O)[O:2][CH:3]=N[O:4]2 ([3+2] cycloaddition): formed C1-O4, O2-C3; reaction energy -125 ± 4 kJ/mol

O=C1C=CC(=O)[C:2](C2CC2)=[CH:1]1.[N+](#[CH:3])[O-:4] → O=C1C=CC(=O)[C@:2]2(C3CC3)[C@H:1]1[CH:3]=N[O:4]2 ([3+2] cycloaddition): formed C1-C3, C2-O4; reaction energy -149 ± 4 kJ/mol

O=C1C(C2CC2)=CC(=O)[CH:2]=[CH:1]1.[N+](#[CH:3])[O-:4] → O=C1C(C2CC2)=CC(=O)[C@@H:2]2[C@H:1]1[O:4]N=[CH:3]2 ([3+2] cycloaddition): formed C1-O4, C2-C3; reaction energy -153 ± 4 kJ/mol

O=C1C=CC(=O)[C:2](C2CC2)=[CH:1]1.[N+](#[CH:3])[O-:4] → O=C1C=CC(=O)[C@@:2]2(C3CC3)[C@@H:1]1[O:4]N=[CH:3]2 ([3+2] cycloaddition): formed C1-O4, C2-C3; reaction energy -137 ± 4 kJ/mol

O=C1C=C[C:1](=[O:2])C=C1C1CC1.[N+](#[CH:3])[O-:4] → O=C1C=C[C:1]2(C=C1C1CC1)[O:2][CH:3]=N[O:4]2 ([3+2] cycloaddition): formed C1-O4, O2-C3; reaction energy -116 ± 4 kJ/mol

O=CC1=CC(=O)[CH:2]=[CH:1]C1=O.[N+](#[CH:3])[O-:4] → O=CC1=CC(=O)[C@H:2]2[C@@H:1](C1=O)[CH:3]=N[O:4]2 ([3+2] cycloaddition): formed C1-C3, C2-O4; reaction energy -147 ± 4 kJ/mol

O=C[C:2]1=[CH:1]C(=O)C=CC1=O.[N+](#[CH:3])[O-:4] → O=C[C@:2]12C(=O)C=CC(=O)[C@H:1]1[O:4]N=[CH:3]2 ([3+2] cycloaddition): formed C1-O4, C2-C3; reaction energy -141 ± 4 kJ/mol